[R]CCCBr (loss of hydrogen bromide): calculated barriers for 5 substituents R (gas phase, electronic energies; products apart; closed-shell steps only; lowest routes found; ±0.4 kcal/mol)

R = dimethylphosphino: CP(C)CCCBr → Br.CP(C)C1CC1

R,barrier / kcal/mol,reaction energy / kcal/mol
silyl,68.1,26.2
dimethylphosphino,67.9,25.7
mercapto,74.5,27.7
H,73.0,28.8
dihydroxyboryl,67.2,23.1